Computed reactions and their energies (gas phase, electronic energies; reactants and products apart; closed-shell steps only; ±0.7 kcal/mol)

From C=C(C)NC(=C)ONC(C)O

| product | reaction energy (kcal/mol) | kind |
|---|---|---|
| C=C(C)NC(C)=O.CC(=N)O | -59.1 |  |
| C=C(C)/[NH+]=C(\C)O[N-]C(C)O | 16.5 | [1,4] hydrogen shift |
| C=C(C)NC(=C)ON.CC=O | 17.6 | loss of acetaldehyde |
| C[C-]1CCC(ONC(C)O)=[NH+]1 | 21.3 | ring closure (ring of 5) |
| C=C(C)NC(=C)O/N=C/C.O | 6.1 | loss of water |
| C.C=C(C)NC(=C)ONC=O | 4.3 | loss of methane |

From C#CC(N)F.C=C(F)CN

| product | reaction energy (kcal/mol) | kind |
|---|---|---|
| C=C(C/C(F)=C/N)C(N)F | -45.1 | addition |
| NCC(F)CC=C=C(N)F | -23.2 | addition |
| CC(F)(C=C=C(N)F)CN | -26.5 | addition |
| NCC(N)(F)CC=C=CF | -28.8 |  |

From C=C=NC(CN)(CO)C(=C)Br

| product | reaction energy (kcal/mol) | kind |
|---|---|---|
| N#CCC/C(Br)=C(\CN)CO | -34.7 | [3,3] sigmatropic shift |
| C=C(Br)/C(=C/O)CN.CC#N | -18.1 |  |
| C=C(Br)C1(CN)COC(C)=N1 | -37.6 |  |
| C=C/N=C(\CN)C(=C)Br.C=O | 14.4 | loss of formaldehyde |
| C=C=N[C@]1(CN)CO[C@@]1(C)Br | 1.9 |  |
| C#CBr.C=C/N=C(\CN)CO | 37.9 |  |
| C=C=NC(CN)C(=C)Br.C=O | 21.1 | loss of formaldehyde |

From C[C@]12SCC[C@@]1(Cl)C[C@H]2F

| product | reaction energy (kcal/mol) | kind |
|---|---|---|
| C[C@]12SCC=C1C[C@H]2F.Cl | 30.9 | loss of hydrogen chloride |
| C[C@@]12C=C[C@]1(Cl)CCS2.F | 19.2 | loss of hydrogen fluoride |
| C=C(Cl)CCS/C(C)=C\F | 19.9 |  |
| C=C[C@@]1(Cl)C[C@@H](F)[C@@]1(C)S | 21.1 |  |

From CC1(N)CC(N)=C1F

| product | reaction energy (kcal/mol) | kind |
|---|---|---|
| C=C(N)/C(F)=C(\C)N | -9.8 | ring opening |
| C=C(N)/C(F)=C(/C)N | -9.9 | ring opening |
| CC(=N)C/C(N)=C/F | -12.1 |  |
| CC1([NH3+])C=C(N)[C-]1F | 59.6 | [1,3] hydrogen shift |
| CC(C)(N)C(F)=C=N | 8.2 |  |

From C1=NOCCO1.N=NC(N)N

| product | reaction energy (kcal/mol) | kind |
|---|---|---|
| NC(N)=NNN1COCCO1 | -5.6 | addition |

From CC(=O)/C(C)=C(\O)F

| product | reaction energy (kcal/mol) | kind |
|---|---|---|
| C/C(O)=C(\C)C(=O)F | -8.0 | [1,5] hydrogen shift |
| CC(=O)C(C)=C=O.F | 16.3 | loss of hydrogen fluoride |
| CC(=O)/C(O)=C(\C)F | 15.2 |  |

From NP(F)C(=O)N1OS1.OCN(F)Cl

| product | reaction energy (kcal/mol) | kind |
|---|---|---|
| NP(F)C(O)(OCN(F)Cl)N1OS1 | -8.6 | addition |